Easiest reactions found, calculated (gas phase, electronic energies; products apart; closed-shell steps only)

# CC(C)C[SiH2]C1CC1

| product | barrier (kJ/mol) | reaction energy (kJ/mol) |
|---|---|---|
| C/C=C\[SiH2]CC(C)C | 281 ± 9 | -26 ± 2 |
| C=CC[SiH2]CC(C)C | 282 ± 9 | -27 ± 2 |
| C/C=C/[SiH2]CC(C)C | 284 ± 9 | -31 ± 2 |
| CC/C=[SiH]/CC(C)C | 302 ± 9 | 56 ± 2 |
| C=C(C)C.[SiH3]C1CC1 | 343 ± 2 | 120 ± 2 |
| CC(C)CCC1C[SiH2]1 | 469 ± 3 | 46 ± 2 |

# C=C[SiH2]CC#N

| product | barrier (kJ/mol) | reaction energy (kJ/mol) |
|---|---|---|
| C=C=N[SiH2]C=C | 218 ± 2 | 48 ± 2 |
| C=C=NCC=[SiH2] | 251 ± 2 | 246 ± 2 |
| C[C@@H]1[SiH2][C@H]1C#N | 310 ± 9 | 63 ± 2 |
| C=C[SiH2]C=C=N | 366 ± 2 | 88 ± 2 |

# C=CCC[N+](=C)[BH2-]O

| product | barrier (kJ/mol) | reaction energy (kJ/mol) |
|---|---|---|
| CC1CCN(BO)C1 | 125 ± 2 | -241 ± 2 |
| C=CCCN(C)BO | 128 ± 2 | -160 ± 2 |
| C=CCCNCBO | 231 ± 3 | -45 ± 2 |
| C=[N+]([BH2-]O)CC1CC1 | 254 ± 2 | 26 ± 2 |
| C=C=C.C=[N+](C)[BH2-]O | 265 ± 2 | 150 ± 2 |